Isomers, calculated energies in kcal/mol (gas phase, no zero-point energy; best shapes found; ±0.7 kcal/mol)

N=CC(O)C=O  0.0
O/C=N\C=C\O  3.1
O[C@@H]1C=N[C@@H]1O  16.7
O[C@H]1N[C@H]2O[C@@H]12  35.0

CCC(SC(C)=O)C(=O)O  0.0
CC[C@@H]1O[C@@](C)(O)SC1=O  12.8
CC(=O)CCC(O)C(=O)S  15.4
CCC(O)C(=O)SC(C)=O  18.4
CC[C@@H]1O[C@@]1(O)SC(C)=O  37.4